Loss of water, calculated barrier and reaction energy (gas phase, electronic energies; products apart; closed-shell steps only; machine-learned potential, ±0.6 kcal/mol)

(barrier, reaction energy; kcal/mol)
- CC1(O)OCSSCO1 → C=C1OCSSCO1.O: 73, 26
- CC/C=C\C(O)(S)NC → CC/C=C\C(S)=N/C.O: 47, 5
- OC1CNC/C1=N/CCl → Cl/C=N/C1=CCNC1.O: 72, 11
- CN[Si@H](C1=CC1)[C@H](C)O → C=C[SiH](NC)C1=CC1.O: 64, 10
- C=CC(CO)C(=O)C=N → C=CC(=C)C(=O)C=N.O: 61, 9
- C[C@H](O)[Si@@H](C=O)CO → C=C[SiH](C=O)CO.O: 70, 12